Isomers, calculated energies in kcal/mol (gas phase, electronic energies; best shapes found; ±0.5 kcal/mol)

CCC1(C)PSC1=O < C/C=C(/C)C(=O)SP < C=C/C(C)=C(\O)SP
0.0, 13.6, 29.3

C=C=C(CO)C(=C)C(C)(C)O < C#C/C(CO)=C(\C)C(C)(C)O < C=C=C1COC1(C)C(C)(C)O < C#C[C@@]1(CO)C[C@@H]1C(C)(C)O < C#C[C@@]1([C@@H](C)C(C)(C)O)CO1
0.0, 0.2, 3.9, 6.2, 13.0

N#CCCOP(=O)(O)O < O=C1CCOP(O)(O)=N1 < N#CCC[OH+]P(=O)([O-])O < N#CCC1OP1(O)(O)O
0.0, 18.3, 31.8, 45.6

CC(N)(C#N)SBr < CC(Br)(C#N)SN < CC1(Br)SNC1=N < CC1(SN)N=C1Br < CC(=C=NBr)SN
0.0, 6.1, 20.7, 44.0, 45.0